Calculated relative energies of isomers, kcal/mol (gas phase, no zero-point energy; best shapes found; from a machine-learned potential)

C=CC1CNC=N1 < C=C1C2CNCN12 < C#CC1CNCN1 < C=NCC1N=C1C < C1N=C2CC2CN1 < C=NCN1CC1=C < CC1=[N+]2[CH-]NCC12
0.0, 29.5 ± 0.5, 29.8 ± 0.5, 34.7 ± 0.5, 36.9 ± 0.5, 47.4 ± 0.5, 82.8 ± 0.5

Cc1cc2c(o1)OCC2C#N < CC#C[C@@H]1C(=O)OC[C@@H]1C#N < CC1=C[C@]12C(=O)OC[C@@H]2C#N < CC#CC1=C(O)OCC1C#N < CC#C[C@H](C=O)[C@@H](C#N)C=O < CC#CC(=C=O)C(C#N)CO < CC1=C=CC(=O)OCC=C=N1 < CC1=C=C2[C@@H](OC[C@@H]2C#N)O1
0.0, 1.7 ± 0.8, 13.4 ± 0.8, 16.7 ± 0.8, 22.6 ± 0.8, 30.9 ± 0.8, 42.6 ± 0.8, 60.2 ± 0.8

CSC1(C)N=COCS1 < CSC1=[N+](C)[CH-]OCS1 < [CH]OCS/C(=N/C)SC
0.0, 41.3 ± 0.7, 77.4 ± 0.7

O=C1OC[C@@H](CO)[C@@H]1CO < OCC1=C(O)OCC1CO < O=C[C@@H](CO)[C@@H](C=O)CO < O=C=C(CO)C(CO)CO
0.0, 22.3 ± 0.4, 24.3 ± 0.4, 33.8 ± 0.4

CNC1CC(C)(C)S1 < C/N=C/CC(C)(C)S < C/N=C/C(S)C(C)C < CN/C=C/C(C)(C)S
0.0, 0.2 ± 0.6, 1.6 ± 0.6, 4.4 ± 0.6

O=C1CCSN1 < OC1=NSCC1 < CCSN=C=O < C/C=C(/O)N=S < OC1=CC[SH+][N-]1
0.0, 4.3 ± 0.4, 8.0 ± 0.4, 36.9 ± 2.0, 48.9 ± 0.4

C[Si@H](S)[C@H]1SCC[C@H]1S < CCS[C@H]1CSS[Si@H]1C < CCS[C@@H](C=S)[Si@H](C)S < CCS/C(=C/S)[SiH](C)S < CC[S+](CC=S)[SiH](C)[S-]
0.0, 0.3 ± 0.7, 14.8 ± 0.6, 16.2 ± 0.6, 24.3 ± 0.6

C=CC(C)(C)C(N)=S < C=C(C)[C@@]1(N)S[C@H]1C < C=CSC(N)=C(C)C
0.0, 14.2 ± 0.6, 17.4 ± 0.6

C=C(C)[C@@]1(O)SCC[C@@H]1C < C=C(C)C(=O)SCCCC < C=C(C)C(=O)C(C)CCS
0.0, 0.1 ± 0.7, 6.0 ± 0.7

CC1(C)C/C(=C\CN)N1 < CC(C)(N)CC#CCN < CC(C)(N)C/C=C1\CN1
0.0, 7.1 ± 0.6, 16.7 ± 0.6